Easiest reactions found, calculated (gas phase, electronic energies; products apart; closed-shell steps only; from a machine-learned potential)

# C=C(CCC)C(=C)[SiH2]N
- C=C.C=C(C)C(=C)[SiH2]N: barrier 2.49 ± 0.09 eV, ΔE = 1.12 ± 0.03 eV
- CC([SiH2]N)=C1CCCC1: barrier 2.89 ± 0.09 eV, ΔE = -0.64 ± 0.03 eV
- C=C(CCC)C1(C)N[SiH2]1: barrier 3.28 ± 0.03 eV, ΔE = 1.22 ± 0.03 eV
- C=CC(=C)CCC.N=[SiH2]: barrier 3.38 ± 0.03 eV, ΔE = 2.23 ± 0.03 eV